Loss of hydrogen fluoride, calculated (electronic energies, gas phase; closed-shell steps only; ±3 kJ/mol)

(barrier; kJ/mol)
- CN(C)C(C)(N)F → CC(=N)N(C)C.F: 91
- C[C@H]1CC[C@@](C)([C@@H](N)F)[C@@H]1F → C[C@H]1CC[C@@](C)(C=N)[C@@H]1F.F: 183
- COCC1(F)N=CNO1 → COCc1ncno1.F: 184
- C[C@H](N)[C@@](O)(F)Cl → CC(N)C(=O)Cl.F: 184
- CCC(NS)(OCl)C(=O)F → CCC1(OCl)NSC1=O.F: 184
- O/C(F)=C1/CC=NCC1 → F.O=C=C1CC=NCC1: 202
- C=CC[C@](C)(F)[C@H](C)CC → C=CC/C(C)=C(\C)CC.F: 247
- FCCC1=C(S)SC=CO1 → C=CC1=C(S)SC=CO1.F: 260
- COC(P)CCF → C=CC(P)OC.F: 260
- CC1(C)OC1(C)/C=C/F → C#CC1(C)OC1(C)C.F: 322